Calculated reaction path (gas phase, no zero-point energy; ±0.5 kcal/mol)

NC1=C(N)NC1 → C=C(N)C(=N)N (ring opening)

Reactant (Å):
N 1.43 -1.35 0.05
C 0.53 -0.29 -0.15
C -0.72 -0.04 0.30
N -1.74 -0.71 0.95
N -0.80 1.31 -0.13
C 0.57 1.11 -0.75
H 2.23 -1.08 0.61
H 1.77 -1.73 -0.82
H -2.19 -0.14 1.64
H -1.44 -1.59 1.34
H -1.52 1.47 -0.82
H 1.31 1.80 -0.35
H 0.54 1.17 -1.84

Transition state (Å), 26 kcal/mol above it:
N 1.44 -1.20 0.25
C 0.55 -0.19 -0.17
C -0.72 0.08 0.28
N -1.70 -0.73 0.80
N -0.91 1.41 -0.01
C 0.77 0.95 -1.01
H 1.91 -1.00 1.12
H 2.12 -1.44 -0.45
H -2.18 -0.36 1.61
H -1.40 -1.68 0.93
H -1.85 1.56 -0.41
H 1.71 1.49 -0.99
H 0.20 1.07 -1.92

Product (Å), at -27 kcal/mol:
N 1.25 -1.04 0.32
C 0.60 0.06 -0.28
C -0.77 0.33 0.24
N -1.33 -0.73 0.93
N -1.30 1.48 0.06
C 1.09 0.75 -1.31
H 1.22 -1.01 1.33
H 2.20 -1.14 0.00
H -2.32 -0.68 1.10
H -0.98 -1.65 0.68
H -2.25 1.50 0.43
H 2.08 0.56 -1.69
H 0.48 1.51 -1.77

Bond lengths, start to saddle to product (Å; atoms in order): N5–C6 1.51, 2.00, 2.85


CC(=O)[OH+]CCC1CO1 → CC(=[OH+])OCCC1CO1 ([1,3] hydrogen shift)

Reactant (Å):
C 1.06 -2.26 -0.96
O 0.90 -0.91 -1.42
C 1.53 -1.14 -0.16
C 0.73 -0.61 1.00
C 0.68 0.91 0.92
O -0.69 1.44 1.17
H 0.14 -2.76 -0.68
H 1.77 -2.85 -1.53
H 2.60 -0.92 -0.16
H 1.14 -0.94 1.95
H -0.28 -1.02 0.91
H 1.30 1.42 1.66
H 0.92 1.28 -0.07
H -1.00 1.25 2.08
C -1.51 1.27 -1.21
C -1.98 1.17 0.17
O -2.95 1.01 0.77
H -2.38 1.20 -1.85
H -0.81 0.45 -1.42
H -1.00 2.22 -1.36

Transition state (Å), 26 kcal/mol above it:
C 1.07 -2.25 -0.95
O 0.90 -0.89 -1.40
C 1.56 -1.13 -0.15
C 0.78 -0.61 1.02
C 0.71 0.91 0.96
O -0.69 1.40 1.12
H 0.16 -2.75 -0.66
H 1.77 -2.83 -1.54
H 2.62 -0.91 -0.17
H 1.22 -0.94 1.96
H -0.23 -1.03 0.98
H 1.23 1.42 1.76
H 1.02 1.31 -0.00
H -1.69 1.18 1.80
C -1.51 1.25 -1.24
C -1.71 1.23 0.20
O -2.70 1.08 0.91
H -2.47 1.14 -1.74
H -0.83 0.44 -1.51
H -1.04 2.19 -1.52

Product (Å), at -20 kcal/mol:
C 1.32 -2.20 -1.14
O 1.00 -0.86 -1.55
C 1.70 -1.06 -0.32
C 0.88 -0.66 0.88
C 0.68 0.85 0.87
O -0.68 1.18 1.34
H 0.46 -2.80 -0.85
H 2.06 -2.69 -1.75
H 2.73 -0.73 -0.34
H 1.34 -0.99 1.81
H -0.09 -1.16 0.80
H 1.31 1.38 1.57
H 0.80 1.27 -0.12
H -2.77 1.62 1.97
C -1.55 1.09 -0.95
C -1.65 1.25 0.52
O -2.81 1.51 1.01
H -2.55 1.00 -1.36
H -0.92 0.24 -1.20
H -1.08 1.98 -1.35

Changing bonds at start, saddle and product (Å; atoms numbered as listed): O6–H14 0.97, 1.23, 2.23; H14–O17 2.36, 1.36, 0.97